NCCN with 5 partners: lowest calculated barriers found (gas phase, no zero-point energy; reactants and products apart; closed-shell steps only)

barrier and reaction energy in kcal/mol
methylborane → CBC(N)CN.[H][H]   22.7 ± 0.4   3.6 ± 0.4
methylenetrimethylphosphorane → CNCCN.CP(C)C   56.9 ± 0.6   -20.2 ± 0.6
1-methoxybutadiene → CO/C=C/CCNCCN   59.2 ± 0.7   -12.2 ± 0.7
hydrogen chloride → CN.NCCl   53.4 ± 0.4   3.0 ± 0.3
formic acid → NCCNC=O.O   36.0 ± 0.5   -7.5 ± 0.5